Lowest calculated barriers found (gas phase, electronic energies; reactants and products apart; closed-shell steps only)

CC1=CC[SiH2]OCC1

| product | reaction energy (kcal/mol) | barrier (kcal/mol) | kind |
|---|---|---|---|
| C=CC1(C)CCO[SiH2]1 | 7.9 ± 0.6 | 48.2 ± 0.6 | [1,3] shift of a group |
| C=C/C(C)=C\C[SiH2]O | 3.4 ± 0.6 | 70.5 ± 0.6 |  |
| C=C/C(C)=C\CO[SiH3] | 27.6 ± 0.6 | 71.6 ± 0.6 |  |
| C/C(=C/C[SiH3])CC=O | 38.3 ± 0.6 | 80.2 ± 0.6 |  |
| CC1=C[SiH](C)OCC1 | -13.4 ± 0.6 | 102.9 ± 2.1 |  |

* * *

C=CCC1=CC(C)=C=CO1

| product | reaction energy (kcal/mol) | barrier (kcal/mol) | kind |
|---|---|---|---|
| CC1=C[C@@]23C[C@H]2CC1=CO3 | 55.9 ± 0.4 | 70.6 ± 0.5 |  |
| C#C/C(C)=C\C(O)=C\C=C | -18.4 ± 0.4 | 80.2 ± 0.5 |  |

* * *

CN1[S+]2OC12[O-].OC(F)CCBr

| product | reaction energy (kcal/mol) | barrier (kcal/mol) | kind |
|---|---|---|---|
| CNSOC(=O)OC(F)CCBr | -29.8 ± 0.8 | 36.5 ± 0.8 |  |
| CN1SO[C@@]1(O)O[C@H](F)CCBr | 7.1 ± 0.9 | 38.8 ± 0.8 |  |
| CNSOC(=O)C(O)(F)CCBr | -28.4 ± 0.8 | 81.8 ± 0.9 |  |

* * *

B/C=C(\NC)C1(O)C=C1

| product | reaction energy (kcal/mol) | barrier (kcal/mol) | kind |
|---|---|---|---|
| B/C=C(\NC)C(=O)C=C | -41.2 ± 0.7 | 37.6 ± 0.6 |  |
| BCC1(NC)C=CC1=O | -21.6 ± 0.6 | 46.4 ± 0.7 |  |

* * *

C=C1PC1=N.OCOCS

| product | reaction energy (kcal/mol) | barrier (kcal/mol) | kind |
|---|---|---|---|
| N=C1PC1CSCOCO | -27.4 ± 0.7 | 44.7 ± 0.7 | addition |
| CC1(OCOCS)PC1=N | -19.3 ± 0.7 | 56.0 ± 0.7 | addition |

* * *

CC(C)(C)C(=O)CC(=O)CN

| product | reaction energy (kcal/mol) | barrier (kcal/mol) | kind |
|---|---|---|---|
| CC(C)(C)C1(O)C/C(=C/N)O1 | 20.7 ± 0.8 | 55.6 ± 0.8 |  |
| C=C(O)C(C)(C)C.NC=C=O | 43.7 ± 0.8 | 57.1 ± 0.8 |  |
| CC(C)(C)C(=O)C/C(O)=C/N | 4.9 ± 0.8 | 81.8 ± 0.8 | [1,3] hydrogen shift |

* * *

C[Si](O)(O)CO.O/C=C1/CO1

| product | reaction energy (kcal/mol) | barrier (kcal/mol) | kind |
|---|---|---|---|
| C[Si@@](O)(CO)O[C@@]1(CO)CO1 | -31.9 ± 0.8 | 41.2 ± 0.8 | addition |
| C[Si@@](O)(CO)O[C@@H](O)[C@H]1CO1 | -32.6 ± 0.8 | 42.5 ± 0.8 | addition |

* * *

C=C(OC)OCS

| product | reaction energy (kcal/mol) | barrier (kcal/mol) | kind |
|---|---|---|---|
| C=S.COC(C)=O | -11.9 ± 0.5 | 19.6 ± 0.5 |  |
| C=C(O)OC.C=S | 14.1 ± 0.5 | 48.2 ± 0.5 |  |
| C#COC.OCS | 43.2 ± 0.5 | 86.4 ± 0.5 |  |

* * *

CCC1=CC2CN12

| product | reaction energy (kcal/mol) | barrier (kcal/mol) | kind |
|---|---|---|---|
| CCC1=N[C@@H]2C[C@H]12 | -8.6 ± 0.5 | 25.8 ± 0.5 | [1,3] shift of a group |
| CCC1=NCC=C1 | -55.0 ± 0.5 | 27.4 ± 2.1 | ring opening |
| CCC12C=CN1C2 | 1.5 ± 0.5 | 36.9 ± 0.5 | [1,3] shift of a group |
| CCC1=NC=CC1 | -53.1 ± 0.5 | 69.9 ± 0.6 |  |
| CCC1C=CC=N1 | -51.5 ± 0.5 | 74.0 ± 0.5 |  |
| [CH]N1CC=C1CC | 16.8 ± 0.5 | 74.1 ± 0.5 |  |

* * *

CC#CN(C=O)[C@@H]1C[C@H]1Cl

| product | reaction energy (kcal/mol) | barrier (kcal/mol) | kind |
|---|---|---|---|
| C[C@H]1[C]N(C=O)[C@@H]2C[C@]12Cl | 1.2 ± 0.7 | 59.1 ± 0.7 |  |
| C[C@@H]1[C]N(C=O)[C@H]2[C@H](Cl)[C@H]21 | 1.9 ± 0.7 | 64.7 ± 0.7 |  |
| CC#C/N=C/O.ClC1C=C1 | 47.9 ± 0.7 | 66.9 ± 0.7 |  |
| CC=C=NC=O.ClC1C=C1 | 39.5 ± 0.7 | 67.7 ± 0.7 |  |
| CC=C=NC=O.ClC1=CC1 | 44.9 ± 0.7 | 72.8 ± 0.7 |  |
| CC#C/N=C/O.ClC1=CC1 | 53.4 ± 0.7 | 73.2 ± 0.8 |  |

* * *

CC(S)(C#N)CF

| product | reaction energy (kcal/mol) | barrier (kcal/mol) | kind |
|---|---|---|---|
| CC(F)(C#N)CS | -2.2 ± 0.5 | 64.7 ± 0.5 |  |
| CC1(CF)SC1=N | 15.0 ± 0.5 | 65.0 ± 0.5 |  |
| C/C(C#N)=C\F.S | 16.1 ± 0.5 | 66.1 ± 2.1 | loss of hydrogen sulfide |
| CC(F)(S)CC#N | -6.3 ± 0.5 | 83.8 ± 0.5 |  |
| C=C(S)C#N.CF | 25.4 ± 0.5 | 96.5 ± 0.5 | loss of fluoromethane |

* * *

C=C=C(N)SC[SiH3]

| product | reaction energy (kcal/mol) | barrier (kcal/mol) | kind |
|---|---|---|---|
| C=C[C-]1[NH2+][SiH2]CS1 | 0.4 ± 0.5 | 35.0 ± 0.5 |  |
| CC#CN.[SiH3]C=S | 28.0 ± 0.5 | 43.1 ± 0.5 |  |
| NC1=CC[SiH2]CS1 | -41.6 ± 0.5 | 47.8 ± 0.5 |  |
| C=C=C1N[SiH2]CS1.[H][H] | -3.7 ± 0.5 | 47.9 ± 0.5 | loss of hydrogen |
| C=C(C[SiH3])C(N)=S | -34.4 ± 0.5 | 59.5 ± 0.5 | [1,3] shift of a group |
| C=C=C=N.[SiH3]CS | 29.1 ± 0.5 | 61.0 ± 2.1 |  |